Calculated reactions (gas phase, no zero-point energy; from a machine-learned potential)

Reactions of NN1C=C(O)N(F)N(O)C1
- F.NN1C=C(O)N=[N+]([O-])C1: Ea = 20.0 ± 0.7 kcal/mol  (loss of hydrogen fluoride)

Reactions of N#CCC(=O)CC(=O)[N+](=O)[O-]
- N#CCC(=O)CC(=O)ON=O: Ea = 30.9 ± 0.8 kcal/mol  ([1,2] shift of a group)
- N#CCC(=O)C=C=O.O=NO: Ea = 35.3 ± 0.8 kcal/mol
- C=C=O.N#CCC(=O)ON=O: Ea = 44.1 ± 0.8 kcal/mol  (loss of ketene)
- O=C1CC#[N+]C(=O)C1.O=N[O-]: Ea = 65.8 ± 2.1 kcal/mol